Calculated reaction path (gas phase, electronic energies; ±2 kJ/mol)

CN1C(=O)OCCC1O → CNC(=O)OCCC=O

Start (Å)
C -0.71 0.81 1.95
N -0.44 0.34 0.60
C -1.35 0.72 -0.36
O -2.31 1.40 -0.12
O -1.14 0.27 -1.62
C -0.11 -0.69 -1.83
C 1.15 -0.23 -1.14
C 0.88 -0.18 0.35
O 1.05 -1.44 0.98
H -0.50 1.87 2.06
H -1.76 0.65 2.19
H -0.09 0.23 2.63
H -0.44 -1.66 -1.45
H 0.00 -0.76 -2.91
H 1.42 0.76 -1.51
H 1.98 -0.91 -1.32
H 1.61 0.46 0.85
H 0.29 -1.99 0.73

Saddle point (Å), 200 kJ/mol above the start
C -0.69 0.75 1.96
N -0.51 0.05 0.67
C -1.41 0.53 -0.36
O -2.32 1.25 -0.11
O -1.15 0.10 -1.58
C 0.01 -0.73 -1.84
C 1.21 -0.15 -1.14
C 1.01 -0.32 0.35
O 0.95 -1.58 0.79
H -0.45 1.80 1.85
H -1.72 0.65 2.28
H -0.02 0.27 2.67
H -0.18 -1.74 -1.49
H 0.10 -0.72 -2.92
H 1.35 0.90 -1.43
H 2.10 -0.71 -1.41
H 1.62 0.39 0.94
H -0.38 -1.10 0.85

Product (Å), 40 kJ/mol from the start
C -1.99 0.11 2.08
N -1.15 -0.05 0.90
C -1.34 0.82 -0.12
O -2.21 1.65 -0.17
O -0.44 0.73 -1.15
C 0.22 -0.49 -1.47
C 1.72 -0.26 -1.49
C 2.35 -0.17 -0.14
O 1.79 -0.44 0.90
H -1.79 1.04 2.60
H -3.03 0.11 1.78
H -1.81 -0.73 2.75
H -0.05 -1.28 -0.77
H -0.12 -0.78 -2.46
H 1.94 0.66 -2.04
H 2.22 -1.06 -2.03
H 3.41 0.15 -0.12
H -0.21 -0.38 1.05

Bond lengths, start to saddle to product (Å; atoms in order): N2–C8 1.44, 1.60, 3.66; O9–H18 0.96, 1.42, 2.00; N2–H18 2.45, 1.18, 1.01


COC(C)(C)C[SiH3] → C=C(C)C.CO[SiH3]

Start (Å)
C 1.95 0.88 0.75
O 1.04 0.44 -0.24
C -0.05 -0.38 0.20
C 0.46 -1.70 0.78
C -0.92 0.34 1.22
C -0.84 -0.63 -1.09
Si -0.95 0.87 -2.21
H 2.42 0.05 1.27
H 2.71 1.45 0.23
H 1.46 1.53 1.49
H -0.38 -2.37 0.95
H 0.97 -1.55 1.73
H 1.15 -2.17 0.08
H -1.27 1.29 0.82
H -1.78 -0.27 1.48
H -0.37 0.53 2.14
H -1.84 -1.00 -0.85
H -0.34 -1.42 -1.67
H -1.27 2.10 -1.45
H 0.28 1.08 -2.98
H -2.05 0.64 -3.17

Saddle point (Å), 137 kJ/mol above the start
C 1.80 1.18 0.22
O 0.77 0.42 -0.40
C -0.47 -0.73 0.32
C 0.43 -1.89 0.62
C -0.95 0.05 1.50
C -1.26 -0.73 -0.86
Si -0.27 0.94 -1.75
H 2.44 0.50 0.78
H 2.39 1.68 -0.55
H 1.38 1.93 0.89
H -0.17 -2.66 1.12
H 1.24 -1.61 1.29
H 0.84 -2.30 -0.30
H -1.46 0.96 1.18
H -1.67 -0.56 2.05
H -0.14 0.31 2.18
H -2.28 -0.37 -0.76
H -1.16 -1.60 -1.50
H -1.29 1.92 -1.28
H 0.85 1.86 -2.18
H -0.62 0.42 -3.10

Product (Å), -35 kJ/mol from the start
C 2.20 1.45 0.42
O 1.57 0.70 -0.60
C -1.14 -1.16 0.28
C -0.03 -2.14 0.49
C -1.33 -0.15 1.37
C -1.90 -1.17 -0.82
Si 0.62 1.45 -1.71
H 2.77 0.76 1.04
H 2.88 2.19 0.00
H 1.47 1.96 1.05
H -0.19 -2.70 1.42
H 0.92 -1.62 0.58
H 0.04 -2.85 -0.33
H -2.15 0.53 1.15
H -1.53 -0.64 2.32
H -0.42 0.44 1.50
H -2.69 -0.44 -0.96
H -1.74 -1.89 -1.60
H -0.58 2.03 -1.08
H 1.37 2.55 -2.35
H 0.25 0.43 -2.71

Changing bonds at start, saddle and product (Å; atoms numbered as listed): O2–C3 1.44, 1.84, 3.40; C6–Si7 1.88, 2.13, 3.73; O2–Si7 2.83, 1.79, 1.64